[1,5] hydrogen shift: 6 computed examples (gas phase, electronic energies; closed-shell steps only; machine-learned potential, ±0.6 kcal/mol)

(barrier; kcal/mol)
Cc1n[pH]cc1CCN(C)N → Cc1[nH]pcc1CCN(C)N: 28.5
NC=C=C(S)C(Cl)Cl → [NH3+]C=C=C([S-])C(Cl)Cl: 33.6
CC1=C(C(=O)SCF)C1 → C=C1C/C1=C(/O)SCF: 44.2
CO/C(N)=C(\Br)N=O → COC(=N)/C(Br)=N/O: 57.6
CC/C(C)=N/C#N → C=C(CC)N=C=N: 60.0
CN(S)CC#CCN → CN(S)C=C=[C-]C[NH3+]: 62.7